Calculated reactions, lowest barriers found (electronic energies, gas phase; relative to separate molecules; from a machine-learned potential, ±0.04 eV)

reactant: C/C(C=N)=C/N.C=C(O)SC=O
product: CC(C=N)(C=N)C(C)(O)SC=O
barrier: 2.27 eV
reaction energy: -0.60 eV